Loss of hydrogen chloride, calculated reaction energy and barrier (electronic energies, gas phase; products apart; closed-shell steps only)

reaction energy, barrier in kJ/mol
C=C/C=N/C(N)(Cl)N=C → C=C/C=N/C(=N)N=C.Cl: +35 ± 3, 56 ± 3
CC1(Cl)C=C1SS → CC1=CC1=S=S.Cl: +87 ± 2, 63 ± 2
CCC(N)(Cl)CN → CCC(=N)CN.Cl: +83 ± 2, 79 ± 2
BCC(O)(Cl)OC → B/C=C(\O)OC.Cl: +15 ± 2, 104 ± 2
O=C=C(F)C1(Cl)CCO1 → Cl.O=C=C(F)C1=CCO1: +95 ± 3, 145 ± 3
CC/C(C)=N/C(Cl)N=O → C=C(CC)/N=C\N=O.Cl: +83 ± 9, 171 ± 3
C=C(S)OC(C)(Cl)CF → C=C(S)OC(=C)CF.Cl: +88 ± 3, 191 ± 3
CCC(COCl)C(C)C → CC(C)C1CCOC1.Cl: -136 ± 3, 229 ± 9
CSCC(C)C(=O)Cl → CC1CSCC1=O.Cl: +18 ± 2, 256 ± 2
COCC(C)(Cl)C=S → COCC(C)=C=S.Cl: +72 ± 2, 267 ± 2